[R]CS with formic acid (addition): calculated barriers against R (gas phase, no zero-point energy; relative to separate molecules; lowest routes found; from a machine-learned potential)

R = aminomethyl: NCCS.O=CO → NCCSC(O)O

barrier, reaction energy (kcal/mol)
R = oxiranyl, 33.1 ± 0.6, -0.3 ± 0.6
R = chloro, 36.0 ± 0.4, +0.6 ± 0.4
R = chloromethyl, 39.1 ± 0.5, +3.3 ± 0.5
R = trifluoromethoxy, 40.0 ± 0.7, +1.1 ± 0.7
R = H, 40.3 ± 0.3, +2.1 ± 0.3
R = methylthio, 40.8 ± 0.5, +3.5 ± 0.5
R = vinyl, 40.9 ± 0.5, +1.5 ± 0.5
R = methyl, 40.9 ± 0.4, +1.9 ± 0.4
R = aminomethyl, 41.0 ± 0.5, -1.2 ± 0.5
R = mercapto, 41.1 ± 0.4, +0.8 ± 0.4
R = dimethylphosphino, 41.5 ± 0.6, +2.6 ± 0.6
R = acetyl, 41.6 ± 0.6, -1.6 ± 0.6
R = allyl, 42.2 ± 0.6, +3.4 ± 0.6